Partners for SCC1CCC1: lowest calculated barriers found (electronic energies, gas phase; relative to separate molecules; products apart, ions in contact; closed-shell steps only)

- ozone → O=[S+]CC1CCC1.[O-]O (barrier 42 ± 3 kJ/mol, reaction energy -196 ± 9 kJ/mol)
- phosphaethene → CPSCC1CCC1 (barrier 125 ± 2 kJ/mol, reaction energy -164 ± 2 kJ/mol)
- cyclopentadiene → C1=CC(SCC2CCC2)CC1 (barrier 135 ± 3 kJ/mol, reaction energy -79 ± 3 kJ/mol)
- imidazole → C1=NC(SCC2CCC2)NC1 (barrier 175 ± 3 kJ/mol, reaction energy 28 ± 3 kJ/mol)
- hydroxylamine → NSCC1CCC1.O (barrier 256 ± 9 kJ/mol, reaction energy -152 ± 2 kJ/mol)
- formonitrile oxide → SCC1C=NOCCC1 (barrier 279 ± 9 kJ/mol, reaction energy -175 ± 3 kJ/mol)
- methanethiol → CCCC(CS)SC (barrier 279 ± 9 kJ/mol, reaction energy -116 ± 2 kJ/mol)
- methyl vinyl ether → COC(C)C1(CS)CCC1 (barrier 399 ± 3 kJ/mol, reaction energy -93 ± 3 kJ/mol)